Calculated reactions, lowest barriers found (gas phase, electronic energies; products apart; closed-shell steps only; ±1.8 kJ/mol)

reaction, barrier, reaction energy (kJ/mol)
COC(=O)C(C=O)CCO >> COC(=O)[C@H]1CCO[C@@H]1O  143  -38
COC(=O)C(C=O)CCO >> CO.O=CC1CCOC1=O  197  37
COC(=O)C(C=O)CCO >> COC(=O)/C(=C\O)CCO  273  -14
COC(=O)C(C=O)CCO >> COC(=O)/C(=C/O)CCO  287  -11
COC(=O)C(C=O)CCO >> C=O.COC(=O)/C=C/CO  301  119
COC(=O)C(C=O)CCO >> COC(=O)CCCOC=O  320  -61
COC(=O)C(C=O)CCO >> O=C1OC[C@H](O)[C@H]1CCO  355  -31
C=CNN(C)C(F)CBr >> C=NC(F)CBr.CC=N  193  -23
C=CNN(C)C(F)CBr >> C/N=C(\F)CBr.CC=N  197  -47
C=CNN(C)C(F)CBr >> C/C=N/N(C)C(F)CBr  254  -40
C=CNN(C)C(F)CBr >> Br.C=CNN(C)C(=C)F  295  90